Calculated reactions and barriers (gas phase, electronic energies; relative to the pair in contact; products in contact; machine-learned potential, ±0.7 kcal/mol)

COC(=O)/C=[CH:1]/C#N.N#[C-:2] → CO/C([O-])=C/[CH:1](C#N)[C:2]#N (addition): formed C1–C2; activation energy 6 kcal/mol; ΔE -12 kcal/mol

COC(=O)/C=[CH:1]/C#N.N#[C-:2] → CO/C([O-])=C\[CH:1](C#N)[C:2]#N (addition): formed C1–C2; activation energy 6 kcal/mol; ΔE -10 kcal/mol

COC(=O)/[CH:1]=C/C#N.N#[C-:2] → COC(=O)[CH:1]([CH-]C#N)[C:2]#N (addition): formed C1–C2; activation energy 7 kcal/mol; ΔE -6 kcal/mol

CO[C:1](=O)/C=C/C#N.N#[C-:2] → CO[C:1]([O-])(/C=C/C#N)[C:2]#N (addition): formed C1–C2; activation energy 7 kcal/mol; ΔE 0 kcal/mol

COC(=O)/C=[CH:1]/C#N.N#[C-:2] → COC(=O)/C=[C-:1]/C#N.N#[CH:2] (hydrogen transfer between molecules): broken C1–H3; formed H3–C2; activation energy 9 kcal/mol; ΔE +6 kcal/mol